Isomers by computed energy, eV (gas phase, electronic energies; best shapes found; from a machine-learned potential)

C=C(CBr)C(=S)OC < C=C=C(CSBr)OC < C=C=C(OC)SCBr
0.00, 1.27 ± 0.02, 1.47 ± 0.02

ClCC1=NCC1 < ClN=C1CCC1 < C=C1CCN1Cl < ClN1C[C@H]2C[C@H]21
0.00, 0.59 ± 0.02, 1.09 ± 0.02, 1.64 ± 0.02

CCP1CCNC1 < C1CNCCPC1 < C=NCCPCC < CC[PH]1=CCNC1
0.00, 0.31 ± 0.02, 0.79 ± 0.02, 1.75 ± 0.02

CCN(C)C1=CC(=N)OC1 < CCN(C)/C(=C\C#N)CO < CC/N=C(\CO)C(C)=C=N < CCN(C)C(=C=C=N)CO < CCN(C)/C(C#CN)=C\O
0.00, 0.37 ± 0.03, 1.13 ± 0.03, 1.83 ± 0.03, 2.22 ± 0.03

C=C1N[C@](Cl)(Br)O[C@H]1O < C=C(C=O)NC(O)(Cl)Br < C/C(C=O)=[NH+]/C([O-])(Cl)Br < OC1OC(Cl)=[NH+][C-]1CBr
0.00, 0.05 ± 0.03, 0.60 ± 0.03, 1.17 ± 0.03

CC1=CC(=O)CC1C(=O)F < C=C1C=C(O)CC1C(=O)F < CC1=CC(O)=CC1C(=O)F < C=C(C)C(C=C=O)C(=O)F < C=C1[C@H]2C(=O)C[C@@H]1[C@]2(O)F < CC1=C=C(O)CC1C(=O)F
0.00, 0.58 ± 0.03, 0.59 ± 0.03, 1.34 ± 0.03, 1.84 ± 0.03, 2.64 ± 0.03

CCC(CC)C(C)=S < CCC(CC)C1CS1 < C=C(S)C(CC)CC
0.00, 0.13 ± 0.02, 0.21 ± 0.02

ClCC1CCCO1 < OCC/C=C/CCl < ClCCC1CCO1
0.00, 0.49 ± 0.02, 0.80 ± 0.02

C=C/C(C#CC)=C\C < C=C=C(C#CC)CC < C#CC(=C=CC)CC
0.00, 0.65 ± 0.01, 0.77 ± 0.01

CC(CC(=O)F)N=C=CCl < CC(CC(=O)Cl)N=C=CF < C=C=NOC(F)(Cl)CC=C < C=C=NOC(F)(Cl)/C=C/C < C#CN1O[C@](F)(Cl)C[C@H]1C
0.00, 0.59 ± 0.03, 2.44 ± 0.03, 2.45 ± 0.03, 2.48 ± 0.03